Addition, calculated (electronic energies, gas phase; relative to separate molecules; closed-shell steps only)

barrier in kcal/mol
CC1C=CC1=N.N=C(O)C(=O)S>>C[C@H]1C[C@@H](NC(=O)C(=O)S)C1=N  28.9 ± 0.8
C1=CCC=C1.C=CCC=O>>C=C/C=C/OC1C=CCC1  31.6 ± 0.4
C#N.C=CC(C)=O>>C/C(O)=C/CC#N  31.9 ± 0.5
O=CCCl.[SiH4]>>[SiH3]OCCCl  33.3 ± 0.4
Br.O=CCc1ccccc1>>O=CCC1(Br)C=CC=CC1  38.1 ± 0.8
C=CC=C.O=CCCl>>C=C=CCC(O)CCl  38.4 ± 0.6
C=CC(=C)OC.CC(=O)CO>>C=C(CCO/C(C)=C\O)OC  41.5 ± 0.5
C=CC(=C)OC.CC(=O)CO>>C=C(CO)OC(C)C(=C)OC  41.5 ± 0.4
C=CC(C)=O.S>>CC(=O)CCS  49.4 ± 0.4
C#CCC=O.Nc1ccccc1>>NC1=CC=CCC1C=C=CC=O  49.9 ± 0.9
C=CC=C.CC(=O)Cl>>C/C=C\CCC(=O)Cl  51.3 ± 0.6
CC(=O)CF.c1c[nH]cn1>>CC(O)(CF)n1ccnc1  52.8 ± 0.7
CC(=O)S.P>>CC(O)(P)S  53.5 ± 0.3
CC(=O)CN.c1ccoc1>>CC(=O)CNC1C=CCO1  55.5 ± 0.7
CCC=O.c1cc[nH]c1>>CCC(O)c1cc[nH]c1  67.8 ± 0.6